Loss of carbon dioxide, calculated reaction energy (gas phase, no zero-point energy; products apart; closed-shell steps only)

reaction energy in kcal/mol
N#CN(C#CCO)C(=O)O → N=C=NC#CCO.O=C=O: -7.3 ± 0.7
C/C(O[B-](F)(F)F)=[O+]/CCC(=O)O → CC/[O+]=C(/C)O[B-](F)(F)F.O=C=O: -6.6 ± 0.9
N#CN(C#CCO)C(=O)O → N#CN=C=CCO.O=C=O: -20.6 ± 0.7
N#CN(C#CCO)C(=O)O → N#CNC#CCO.O=C=O: -6.1 ± 0.7
NC(=S)C(=O)O → NC=S.O=C=O: -8.8 ± 0.4